Computed barriers and reaction energies (gas phase, no zero-point energy; relative to separate molecules; products apart, ions in contact; closed-shell steps only)

C1=[CH:1][NH:2]N1.FC1=C([N:3]2[O:4][O:5]2)C=CO1>>C(/[NH+]=[NH:2])=[CH:1]\[O-:4].Fc1occc1[N:3]=[O:5]
broken C1–N2, N3–O4, O4–O5; formed C1–O4
barrier 48 ± 4 kJ/mol, ΔE = -423 ± 4 kJ/mol

F[C:3]1=C(N2OO2)C=[CH:4]O1.N1N[CH:2]=[CH:1]1>>F[C@:3]12O[C@H:4](C=C1N1OO1)[C@@H:1]1NN[C@@H:2]12
formed C1–C4, C2–C3
barrier 82 ± 4 kJ/mol, ΔE = -91 ± 4 kJ/mol

C1=[CH:1]N[NH:2]1.FC1=C(N2OO2)[CH:4]=[CH:3]O1>>FC1=C(N2OO2)[C@H:4]([C@H:1]2C=[N:2]N2)[CH2:3]O1
broken N2–H5; formed C1–C4, H5–C3
barrier 154 ± 4 kJ/mol, ΔE = -104 ± 4 kJ/mol

C1=C[NH:1]N1.F[C:2]1=[C:3](N2OO2)C=CO1>>F[C@:2]1([N:1]2C=CN2)OC=C[C@@H:3]1N1OO1
broken N1–H4; formed N1–C2, H4–C3
barrier 185 ± 4 kJ/mol, ΔE = -92 ± 4 kJ/mol

* * *

O=[C:1]([O:2][Br:3])[C:4]1(Br)CN1>>Br[C:4]1=[NH+]C1.O=[C:1]=[O:2].[Br-:3]
broken C1–C4, O2–Br3
barrier 158 ± 9 kJ/mol, ΔE = +107 ± 9 kJ/mol

O=C(OBr)[C:1]1(Br)N[CH2:2]1>>[O-]/C(OBr)=[C:1](/Br)[NH+]=[CH2:2]
broken C1–C2
barrier 161 ± 2 kJ/mol, ΔE = +26 ± 3 kJ/mol

O=C(OBr)[C:1]1([Br:2])[CH2:3][NH:4]1>>O=C(OBr)[C:1]([CH2:3][Br:2])=[NH:4]
broken C1–Br2, C3–N4; formed Br2–C3
barrier 208 ± 9 kJ/mol, ΔE = -77 ± 2 kJ/mol

O=C(OBr)[C:1]1([Br:2])C[NH:3]1>>O=C(OBr)[C:1]1=[N:3]C1.[BrH:2]
broken C1–Br2, N3–H4; formed Br2–H4
barrier 209 ± 2 kJ/mol, ΔE = +120 ± 2 kJ/mol

* * *

C[C:1]#C/C(Cl)=N\[CH2:2]C>>C[CH:1]=C=C(Cl)/N=[CH:2]\C
broken C2–H3; formed C1–H3
barrier 186 ± 2 kJ/mol, ΔE = +25 ± 2 kJ/mol

CC#C/C(Cl)=[N:1]\[CH2:2][CH3:3]>>CC#CC(Cl)=[NH:1].[CH2:2]=[CH2:3]
broken N1–C2, C3–H4; formed N1–H4
barrier 288 ± 2 kJ/mol, ΔE = +91 ± 2 kJ/mol

C[C:1]#C/C(Cl)=N\[CH2:2][CH3:3]>>C[C:1](=C=C(Cl)N=[CH2:2])[CH3:3]
broken C2–C3; formed C1–C3
barrier 315 ± 2 kJ/mol, ΔE = +14 ± 2 kJ/mol

* * *

CO[CH:1]([CH3:2])[S:3]SC>>CO[CH:1]=[CH2:2].CS[SH:3]
broken C1–S3, C2–H4; formed S3–H4
barrier 238 ± 2 kJ/mol, ΔE = +100 ± 2 kJ/mol

COC(C)[S:1][S:2][CH3:3]>>COC(C)[SH:1].[S:2]=[CH2:3]
broken S1–S2, C3–H4; formed S1–H4
barrier 305 ± 2 kJ/mol, ΔE = +133 ± 2 kJ/mol

CO[CH:1]([CH3:2])[S:3][S:4]C>>CO[CH:1]([S:3][CH3:2])[S:4]C
broken C1–C2, S3–S4; formed C1–S4, C2–S3
barrier 340 ± 2 kJ/mol, ΔE = +39 ± 2 kJ/mol

* * *

C[C@@H:1]1[O:2][C@:3](Br)(OCS)[S:4]1>>C[CH:1]=[S:4].SCO[C:3](Br)=[O:2]
broken C1–O2, C3–S4
barrier 144 ± 3 kJ/mol, ΔE = -19 ± 3 kJ/mol

C[C@@H:1]1[O:2][C@:3](Br)(OCS)[S:4]1>>C[CH:1]=[O:2].SCO[C:3](Br)=[S:4]
broken C1–S4, O2–C3
barrier 147 ± 3 kJ/mol, ΔE = +16 ± 3 kJ/mol

C[C@@H:1]1O[C@@:2](OCS)([Br:3])[S:4]1>>C[CH:1](O[C:2](OCS)=[S:4])[Br:3]
broken C1–S4, C2–Br3; formed C1–Br3
barrier 167 ± 3 kJ/mol, ΔE = -81 ± 3 kJ/mol

C[C@H]1O[C@@](Br)([O:1][CH2:2][SH:3])S1>>C[C@H]1O[C@@](Br)([OH:1])S1.[CH2:2]=[S:3]
broken O1–C2, S3–H4; formed O1–H4
barrier 195 ± 3 kJ/mol, ΔE = +70 ± 3 kJ/mol

* * *

C#C[C:1](CN)([NH2:2])[F:3]>>C#C[C:1](CN)=[NH:2].[FH:3]
broken C1–F3, N2–H4; formed F3–H4
barrier 170 ± 2 kJ/mol, ΔE = +58 ± 2 kJ/mol

C#C[C:1](N)([F:2])[CH2:3]N>>C#C/[C:1](N)=[CH:3]/N.[FH:2]
broken C1–F2, C3–H4; formed F2–H4
barrier 180 ± 2 kJ/mol, ΔE = +41 ± 2 kJ/mol

NC(F)(C[NH2:3])[C:2]#[CH:1]>>NC1(F)C[NH:3][C:2]1=[CH2:1]
broken N3–H4; formed C1–H4, C2–N3
barrier 315 ± 2 kJ/mol, ΔE = -32 ± 2 kJ/mol

FC(C[NH2:4])([C:2]#[CH:1])[NH2:3]>>FC12C[NH:4][CH2:1][C-:2]1[NH2+:3]2
broken N4–H5; formed C1–N4, C1–H5, C2–N3
barrier 321 ± 9 kJ/mol, ΔE = +168 ± 2 kJ/mol

NC(F)(C[NH2:3])[C:2]#[CH:1]>>NC1(F)C[NH:3][CH:1]=[CH:2]1
broken N3–H4; formed C1–N3, C2–H4
barrier 343 ± 9 kJ/mol, ΔE = -119 ± 2 kJ/mol

C#[C:1][C:2](F)(CN)[NH2:3]>>C#[CH:1].NC[C:2](F)=[NH:3]
broken C1–C2, N3–H4; formed C1–H4
barrier 350 ± 2 kJ/mol, ΔE = +75 ± 2 kJ/mol

* * *

C[C@@](C#N)([C@@H]1N=C1N)[O:3][CH2:2][CH3:1]>>C[C@@](C#N)([C@@H]1N=C1N)[OH:3].[CH2:1]=[CH2:2]
broken C1–H4, C2–O3; formed O3–H4
barrier 287 ± 3 kJ/mol, ΔE = +69 ± 3 kJ/mol

CCO[C@@:1](C#N)([CH3:2])[C@@H:3]1N=[C:4]1N>>CCO[C:1](C#N)=[CH2:2].N[CH:4]1N=[CH:3]1
broken C1–C3, C2–H5; formed C4–H5
barrier 313 ± 3 kJ/mol, ΔE = +142 ± 3 kJ/mol

CCO[C@](C)(C#N)[C@H]1C([NH2:2])=[N:1]1>>CCO[C@](C)(C#N)[C@H]1C(=[NH:2])[NH:1]1
broken N2–H3; formed N1–H3
barrier 327 ± 3 kJ/mol, ΔE = +27 ± 3 kJ/mol

* * *

C1=[CH:1]C[C:2]2=C1C2.O=C1[C@@H]2[C@H](F)[C@H:3]12>>O=C1[C@@H]2[C@H](F)[C@:3]12[C@H:1]1C=C2C[C@@H:2]2C1
broken C3–H4; formed C1–C3, C2–H4
barrier 183 ± 4 kJ/mol, ΔE = -167 ± 4 kJ/mol

C1=[CH:1]C[C:2]2=C1C2.O=C1[C@@H]2[C@H]1[C@@H:3]2F>>O=C1[C@@H]2[C@H]1[C@@:3]2(F)[C@@H:1]1C=C2C[C@H:2]2C1
broken C3–H4; formed C1–C3, C2–H4
barrier 200 ± 4 kJ/mol, ΔE = -162 ± 4 kJ/mol

C1=[CH:1]C[C:2]2=C1C2.O=C1[C@@H]2[C@H]1[C@@H:3]2F>>O=C1[C@@H]2[C@H]1[C@@:3]2(F)[C@:2]12CC1=C[CH2:1]C2
broken C3–H4; formed C1–H4, C2–C3
barrier 214 ± 4 kJ/mol, ΔE = -162 ± 4 kJ/mol